Calculated reactions, lowest barriers found (gas phase, no zero-point energy; products apart; from a machine-learned potential, ±3 kJ/mol)

reactant: CSC(C)(O)C(=O)NCO
product: C=O.CSC(C)(O)C(=N)O
reaction energy: 159 kJ/mol
barrier: 157 kJ/mol

reactant: CSC(C)(O)C(=O)NCO
product: CC(=O)C(=O)NCO.CS
reaction energy: 63 kJ/mol
barrier: 201 kJ/mol

reactant: CSC(C)(O)C(=O)NCO
product: C=NC(=O)C(C)(O)SC.O
reaction energy: 112 kJ/mol
barrier: 254 kJ/mol

reactant: CSC(C)(O)C(=O)NCO
product: C=O.CSC(C)(O)C(N)=O
reaction energy: 92 kJ/mol
barrier: 287 kJ/mol

reactant: CSC(C)(O)C(=O)NCO
product: CS[C@](C)(O)[C@@]1(O)NCO1
reaction energy: 134 kJ/mol
barrier: 295 kJ/mol